Calculated reactions, lowest barriers found (electronic energies, gas phase; products apart; from a machine-learned potential, ±0.7 kcal/mol)

reaction, barrier, reaction energy (kcal/mol)
C=CC(OC(C)=O)C(N)=O>>CC(=O)OC/C=C/C(N)=O,43.4,-2.6
C=CC(OC(C)=O)C(N)=O>>CC(=O)OC/C=C\C(N)=O,44.4,-2.9
C=CC(OC(C)=O)C(N)=O>>C=CC(OC(C)=O)C(=N)O,47.2,11.8
C=CC(OC(C)=O)C(N)=O>>C/C=C\OC(C)=O.N=C=O,61.7,13.1
C=CC(OC(C)=O)C(N)=O>>C=C=CC(N)=O.CC(=O)O,62.6,22.3
C=CC(OC(C)=O)C(N)=O>>C=C/C(OC(C)=O)=C(/N)O,63.7,19.7
C=CC(OC(C)=O)C(N)=O>>C=CCOC(C)=O.N=C=O,88.0,16.0
C=CC(OC(C)=O)C(N)=O>>CC(=O)OC1CCOC1=N,90.7,4.7